Isomers, calculated energies in kcal/mol (electronic energies, gas phase; best shapes found; from a machine-learned potential)

CC(CCC1CC1)C(=O)N=[N+]=[N-] < CC(CCC1CC1)/N=N\N=C=O < N=NN1CC(CCC2CC2)C1=O < C/C=C(/[O-])N=[N+]=NCCC1CC1 < CN=[N+]=N/C([O-])=C\CCC1CC1
0.0, 15.9 ± 0.8, 21.3 ± 0.8, 72.5 ± 2.2, 74.4 ± 2.2

---

C=C/C=C\C#CC(=O)Cl < O=C(Cl)C1=C=CC=CC1 < Cl[C@]12O[C@@H]3C=CC1=C2C3
0.0, 5.2 ± 0.6, 43.4 ± 0.6

---

CN(OC=O)C1CC1 < CN1O[C@H](O)[C@H]2C[C@H]21 < CN(O)[C@@H]1C[C@@H]1C=O
0.0, 2.3 ± 0.6, 7.6 ± 0.6

---

C/C=C(/C)OC(=O)F < C=CC(C)(O)C(=O)F < C=C[C@]1(C)O[C@@]1(O)F
0.0, 5.2 ± 0.6, 28.7 ± 0.6